Calculated reactions, lowest barriers found (gas phase, no zero-point energy; products apart; closed-shell steps only)

Reactions of CC[C@@]1(C)C[C@H](C(C)=O)S1
* C=C(CC)CC(S)C(C)=O, barrier 2.40 ± 0.09 eV, energy change 0.29 ± 0.03 eV
* C=CC(C)=O.CCC(C)=S, barrier 2.45 ± 0.09 eV, energy change 1.09 ± 0.03 eV
* C.CCC1(C)CC(=C=O)S1, barrier 3.85 ± 0.03 eV, energy change 1.45 ± 0.03 eV